[1,3] hydrogen shift: 4 computed examples (electronic energies, gas phase; closed-shell steps only; ±0.7 kcal/mol)

barrier, reaction energy in kcal/mol
CN1NC(=O)B1C(=S)C#N → CN1N=C(O)B1C(=S)C#N: 65.4, 14.1
CC1(Cl)CN1N(S)C=S → CC1(Cl)C[NH+]1N([S-])C=S: 37.1, 16.5
N=C1C[C@H]2CC[C@@]2(F)ON1 → NC1=NO[C@]2(F)CC[C@@H]2C1: 46.2, -5.7
CC(=O)OCc1ccc(Cl)cc1 → C=C(O)OCc1ccc(Cl)cc1: 74.5, 28.8